Loss of carbon monoxide, calculated (gas phase, no zero-point energy; closed-shell steps only; machine-learned potential, ±2 kJ/mol)

barrier in kJ/mol
O=C(Cl)COC(F)(F)F → FC(F)(F)OCCl.[C-]#[O+]: 323
CC1(C(=O)Cl)CNC1 → CC1(Cl)CNC1.[C-]#[O+]: 323
CC(C)CC(=O)Cl → CC(C)CCl.[C-]#[O+]: 340
CCCC(=O)Cl → CCCCl.[C-]#[O+]: 346
C#CCCC(=O)Cl → C#CCCCl.[C-]#[O+]: 357
O=C(Cl)CBr → ClCBr.[C-]#[O+]: 369